Calculated start, saddle point and product (gas phase, electronic energies; ±0.5 kcal/mol)

F[C@]12OCC[C@H]1O2 → O=C1CCOC1F

Start (Å)
F 0.453 -2.205 1.407
C 0.277 -0.997 0.896
O -1.051 -0.706 0.768
C -1.107 0.512 0.000
C 0.175 0.562 -0.858
C 1.103 -0.322 -0.076
O 1.096 0.011 1.370
H -2.022 0.484 -0.581
H -1.133 1.353 0.690
H 0.020 0.125 -1.845
H 0.540 1.579 -0.976
H 2.040 -0.703 -0.451

Saddle point (Å), 43.7 kcal/mol above the start
F 0.271 -1.835 1.891
C 0.091 -0.915 1.015
O -1.137 -0.582 0.812
C -1.128 0.360 -0.335
C 0.300 0.858 -0.439
C 1.130 -0.312 0.157
O 2.366 -0.277 0.370
H -1.418 -0.245 -1.192
H -1.888 1.098 -0.113
H 0.589 1.069 -1.463
H 0.482 1.736 0.178
H 0.734 -1.263 -0.536

Product (Å), -19.6 kcal/mol from the start
F -0.072 -1.045 1.948
C 0.097 -1.258 0.587
O -1.036 -0.922 -0.100
C -1.050 0.514 -0.273
C 0.406 0.900 -0.500
C 1.163 -0.260 0.121
O 2.350 -0.404 0.219
H -1.695 0.716 -1.120
H -1.465 0.977 0.620
H 0.653 0.940 -1.559
H 0.703 1.839 -0.038
H 0.337 -2.305 0.436

Changing bonds at start, saddle and product (Å; atoms numbered as listed): C2-O7 1.38, 2.45, 2.44; C6-H12 1.08, 1.24, 2.23; C2-H12 2.24, 1.71, 1.09


CC1=C2CO[C@H](ON1C)[C@@H]2C → C/C=C(COC=O)\C(C)=N\C

Start (Å)
C 0.850 1.185 1.897
C 0.433 0.641 0.571
C -0.733 0.978 -0.073
C -1.947 0.706 0.766
O -2.015 -0.755 0.596
C -1.187 -1.117 -0.513
O 0.103 -1.566 -0.149
N 1.075 -0.444 0.015
C 2.200 -1.045 0.692
C -1.050 0.172 -1.312
C -0.119 0.147 -2.509
H 0.853 0.408 2.664
H 1.854 1.608 1.852
H 0.174 1.983 2.193
H -2.874 1.139 0.390
H -1.836 0.911 1.827
H -1.640 -1.977 -0.998
H 1.928 -1.460 1.665
H 2.963 -0.282 0.817
H 2.597 -1.840 0.066
H -2.049 0.461 -1.645
H 0.122 1.164 -2.816
H 0.808 -0.375 -2.299
H -0.614 -0.345 -3.346

Saddle point (Å), 6.8 kcal/mol above the start
C 0.774 1.188 1.944
C 0.498 0.704 0.551
C -0.741 0.901 -0.087
C -1.936 0.610 0.792
O -2.013 -0.827 0.656
C -1.184 -1.235 -0.470
O -0.017 -1.749 -0.148
N 1.235 -0.194 -0.071
C 2.325 -0.829 0.636
C -1.041 0.154 -1.306
C -0.143 0.065 -2.521
H 0.592 0.393 2.669
H 1.812 1.500 2.044
H 0.138 2.036 2.186
H -2.856 1.070 0.428
H -1.798 0.853 1.842
H -1.755 -1.929 -1.091
H 2.055 -1.143 1.644
H 3.152 -0.117 0.692
H 2.645 -1.695 0.066
H -2.065 0.379 -1.607
H 0.190 1.061 -2.815
H 0.730 -0.544 -2.331
H -0.704 -0.359 -3.353

Product (Å), -58.3 kcal/mol from the start
C 0.752 0.535 1.867
C 0.565 0.152 0.419
C -0.739 0.502 -0.204
C -1.956 0.209 0.625
O -1.919 -1.118 1.185
C -2.057 -2.120 0.298
O -2.018 -3.268 0.622
N 1.413 -0.485 -0.290
C 2.676 -0.867 0.326
C -0.879 1.039 -1.423
C 0.202 1.451 -2.366
H 0.467 -0.295 2.515
H 1.790 0.786 2.074
H 0.133 1.391 2.128
H -2.860 0.338 0.028
H -2.030 0.855 1.498
H -2.213 -1.775 -0.733
H 2.551 -1.282 1.327
H 3.343 -0.005 0.396
H 3.156 -1.612 -0.302
H -1.895 1.212 -1.764
H 0.009 2.456 -2.742
H 1.182 1.413 -1.903
H 0.220 0.782 -3.228

Changing bonds at start, saddle and product (Å; atoms numbered as listed): C6-C10 1.52, 1.63, 3.79; O7-N8 1.49, 2.00, 4.51


C[C@@H]1NNC[C@@H]1P → C=C(P)C(C)NN

Start (Å)
C 1.636 -0.110 -0.265
C 0.294 0.346 -0.805
N 0.032 1.731 -0.389
N -0.569 1.660 0.920
C -1.152 0.308 1.098
C -0.921 -0.409 -0.240
P -0.934 -2.247 -0.051
H 1.875 -1.118 -0.598
H 1.645 -0.107 0.827
H 2.413 0.567 -0.610
H 0.305 0.308 -1.895
H -0.682 2.120 -0.993
H 0.189 1.786 1.575
H -2.213 0.377 1.332
H -0.660 -0.215 1.921
H -1.769 -0.184 -0.893
H -0.377 -2.571 -1.310
H 0.292 -2.383 0.635

Saddle point (Å), 70.3 kcal/mol above the start
C 1.801 -0.303 -0.175
C 0.440 0.182 -0.648
N 0.240 1.610 -0.146
N -1.053 1.522 0.538
C -0.955 0.204 1.242
C -0.781 -0.512 -0.075
P -1.167 -2.240 -0.249
H 1.985 -1.308 -0.552
H 1.846 -0.329 0.914
H 2.594 0.354 -0.531
H 0.418 0.168 -1.740
H 0.067 2.213 -0.945
H -1.218 2.377 1.067
H -1.899 -0.006 1.738
H -0.125 0.243 1.953
H -1.657 0.881 -0.262
H -1.231 -2.308 -1.659
H 0.100 -2.894 -0.209

Product (Å), 12.6 kcal/mol from the start
C 1.778 0.222 0.505
C 0.603 -0.060 -0.413
N 0.047 1.209 -0.902
N -0.584 1.920 0.162
C -0.644 -1.080 1.521
C -0.467 -0.948 0.202
P -1.642 -1.844 -0.877
H 2.213 -0.707 0.871
H 1.470 0.829 1.353
H 2.535 0.774 -0.048
H 0.974 -0.562 -1.309
H -0.622 1.003 -1.636
H -0.598 2.897 -0.090
H -1.442 -1.694 1.918
H 0.002 -0.584 2.232
H -1.539 1.609 0.307
H -1.982 -0.770 -1.738
H -0.695 -2.355 -1.795

Changing bonds at start, saddle and product (Å; atoms numbered as listed): N4-C5 1.48, 1.50, 3.29; C6-H16 1.09, 1.66, 2.78; N4-H16 2.85, 1.19, 1.01